Computed reactions, easiest found (gas phase, electronic energies; relative to separate molecules; ±0.8 kcal/mol)

product, reaction energy, barrier (kcal/mol)

C#CC(=N)C=O.O=C=C1NC1=O
C#CC(=N)C(O)C(=C=O)N=C=O	-63.9	4.6
C#CC(N)(C=O)C(=C=O)N=C=O	-62.9	8.0
O=CC1=C=CC2(NC2=O)C(=O)N1	-50.5	26.2  ([4+2] cycloaddition)
N=C(C=O)C1=CC(=O)C2=C(N2)O1	-15.9	29.0  ([4+2] cycloaddition)
N=C(C=O)C1=COC2=C(N2)C1=O	-18.2	30.5  ([4+2] cycloaddition)
C#CC(=N)C(=O)OC1=C(C=O)N1	+0.7	49.3  (addition)
O=C=C1NC12NC(C=O)=C=CO2	-1.4	49.4  ([4+2] cycloaddition)